Substituent effects on [R]C#N with imidazole (addition), calculated (gas phase, no zero-point energy; relative to separate molecules; closed-shell steps only; lowest routes found; ±0.7 kcal/mol)

R = methylthio: CSC#N.c1c[nH]cn1 → CSC(=N)C1N=CC=N1

| R | barrier (kcal/mol) | reaction energy (kcal/mol) |
|---|---|---|
| methylthio | 57.4 | 3.9 |
| aminomethyl | 52.6 | 8.4 |
| 2-hydroxyethyl | 52.5 | 7.4 |
| ethyl | 57.2 | 11.4 |
| dimethylphosphino | 50.7 | 14.0 |